Calculated reactions, lowest barriers found (gas phase, no zero-point energy; products apart; closed-shell steps only; from a machine-learned potential, ±0.9 kcal/mol)

CC(=O)Oc1ccc(B(O)O)cc1
  C=C=O.OB(O)c1ccc(O)cc1   reaction energy 33.8 kcal/mol, Ea = 69.1 kcal/mol  (loss of ketene)
  C=C(O)Oc1ccc(B(O)O)cc1   reaction energy 24.5 kcal/mol, Ea = 75.6 kcal/mol  ([1,3] hydrogen shift)